Calculated barriers (gas phase, no zero-point energy; closed-shell steps only; from a machine-learned potential)

reaction, barrier (kcal/mol)
C=C/N=C\C(C)F>>C/C=N\C=C(\C)F  41.0 ± 0.5
C=C/N=C\C(C)F>>C=C/C=N\C=C.F  62.8 ± 0.5
C=C/N=C\C(C)F>>C[C@H]1CC=N[C@@H]1F  63.8 ± 0.5
C=C/N=C\C(C)F>>C/C=N/C=C(\C)F  65.7 ± 0.6
C=C/N=C\C(C)F>>C/C=C/N=C\CF  70.3 ± 0.5
C=C/N=C\C(C)F>>C=C=N/C=C/C.F  71.9 ± 0.5
C=C/N=C\C(C)F>>C=CN=C=CC.F  76.3 ± 0.5
O=C=C=C1CN2CC1N2>>C=[N+]1CC(C#C[O-])=CN1  30.4 ± 0.6
O=C=C=C1CN2CC1N2>>C=C(C#C[O-])C1CN=[NH+]1  40.2 ± 2.1
O=C=C=C1CN2CC1N2>>NC1CN=CC1=C=C=O  57.4 ± 0.6
C=C1NNNC1=O>>C=C(N=N)C(N)=O  45.1 ± 0.5
C=C1NNNC1=O>>C=C1NNN=C1O  52.0 ± 0.5
C=C1NNNC1=O>>Cc1n[nH][nH]c1=O  61.5 ± 0.5
C=C1NNNC1=O>>C=C(N)C(=O)N=N  67.7 ± 0.5
C=C1NNNC1=O>>[CH-]=C1[NH2+]NNC1=O  81.0 ± 0.5
C=C(C)C(Cl)OC(Cl)=C=N>>C/C(=C/Cl)CC(=N)C(=O)Cl  23.9 ± 0.7
C=C(C)C(Cl)OC(Cl)=C=N>>C/C(=C\Cl)CC(=N)C(=O)Cl  24.1 ± 0.7
C=C(C)C(Cl)OC(Cl)=C=N>>C[C@]12CC(=N)[C@@]1(Cl)O[C@H]2Cl  24.3 ± 0.7
C=C(C)C(Cl)OC(Cl)=C=N>>C[C@]12CC(=N)[C@@]1(Cl)O[C@@H]2Cl  25.1 ± 0.7
C=C(C)C(Cl)OC(Cl)=C=N>>C[C@H]1C[C@](Cl)(C#N)O[C@H]1Cl  45.8 ± 0.7
C=C(C)C(Cl)OC(Cl)=C=N>>C=C(C)[C@H](Cl)O[C@@]1(Cl)C=N1  64.7 ± 0.7
C=CC(OC#N)c1ccc(N)cc1>>Nc1ccc(/C=C/CN=C=O)cc1  13.0 ± 0.9
C=CC(OC#N)c1ccc(N)cc1>>C#N.C=CC(=O)c1ccc(N)cc1  70.5 ± 2.2
C=CC(OC#N)c1ccc(N)cc1>>C=CC(OC#N)C1=CCC(=N)C=C1  81.9 ± 0.9
CC1OC(Br)=CS1>>C/C=[S+]\C=C(/[O-])Br  29.1 ± 0.5
CC1OC(Br)=CS1>>C=CO/C(Br)=C\S  46.1 ± 0.5
CC1OC(Br)=CS1>>C=COC(Br)C=S  71.5 ± 2.1
C=CC(CF)OC#N>>O=C=NC/C=C/CF  18.1 ± 0.6
C=CC(CF)OC#N>>O=C=NC/C=C\CF  20.1 ± 0.6
C=CC(CF)OC#N>>C=C/C=C/F.N=C=O  33.1 ± 0.6
C=CC(CF)OC#N>>C=C/C=C\F.N=C=O  34.2 ± 0.6
C=CC(CF)OC#N>>C=C=CCF.N=C=O  44.8 ± 0.6
C=CC(CF)OC#N>>N=C1C=CC(CF)O1  82.8 ± 0.6
C[SiH2]C(C)NCN>>C[C@H]1NCN[Si@H]1C.[H][H]  50.1 ± 0.5
C[SiH2]C(C)NCN>>C=N.C[SiH2]C(C)N  56.5 ± 0.5
C[SiH2]C(C)NCN>>C[SiH-]C(C)[NH2+]CN  56.6 ± 0.5
C[SiH2]C(C)NCN>>C=NC(C)[SiH2]C.N  58.5 ± 0.5
C[SiH2]C(C)NCN>>CCNCN[SiH2]C  63.0 ± 0.5
C[SiH2]C(C)NCN>>CC[SiH](C)NCN  70.6 ± 0.5
BrC1=CCC[SiH2]S1>>S=C(Br)C1CC[SiH2]1  46.6 ± 0.5
BrC1=CCC[SiH2]S1>>[SiH3]C/C=C\C(=S)Br  65.4 ± 0.5
BrC1=CCC[SiH2]S1>>BrSC1=CCC[SiH2]1  65.6 ± 0.5
BrC1=CCC[SiH2]S1>>Br.C1#CS[SiH2]CC1  71.2 ± 0.5
BrC1=CCC[SiH2]S1>>Br[C@]12CC[C@H]1[SiH2]S2  72.3 ± 2.1
BrC1=CCC[SiH2]S1>>[SiH2]=CC/C=C(\S)Br  80.3 ± 0.5
C#C[C@](C)(S)[C@H](C)N=C>>C#C[C@]1(C)SCN[C@H]1C  31.5 ± 0.6
C#C[C@](C)(S)[C@H](C)N=C>>C/C=N/CC=C=C(C)S  32.1 ± 0.6
C#C[C@](C)(S)[C@H](C)N=C>>C/C=N\CC=C=C(C)S  35.9 ± 0.6
C#C[C@](C)(S)[C@H](C)N=C>>C#CC(=C)S.C/C=N/C  55.1 ± 0.7
C#C[C@](C)(S)[C@H](C)N=C>>C=C=C(C)S.C=CN=C  57.9 ± 0.7
C#C[C@](C)(S)[C@H](C)N=C>>C=N[C@@H](C)[C@@]1(C)SC1=C  59.0 ± 0.6
O[C@H]1OP[C@@H]1F>>O=CC(F)PO  40.9 ± 0.4
O[C@H]1OP[C@@H]1F>>FC=P.O=CO  56.0 ± 0.4
O[C@H]1OP[C@@H]1F>>O=COPCF  81.0 ± 0.4
C/C(O)=C(\C)C#CS>>CC(=O)C(C)=C=CS  35.6 ± 0.6
C/C(O)=C(\C)C#CS>>C/C(O)=C(\C)C1=CS1  40.9 ± 0.6